Loss of carbon monoxide: 4 computed examples (gas phase, electronic energies; products apart)

(barrier, reaction energy; kcal/mol)
O=C1CCC=C[SiH2]1>>C1=C[SiH2]CC1.[C-]#[O+]  48.1 ± 0.5  -1.4 ± 0.5
O=CN=C=C/C=C/O>>N#CC/C=C/O.[C-]#[O+]  36.9 ± 0.6  -23.0 ± 0.6
C=C(C=O)CC=O>>C=C(C)C=O.[C-]#[O+]  47.0 ± 0.3  -1.9 ± 0.3
CC[C@@H]1OC2=NC[C@]1(C)C2=O>>CC/C=C(\C)CN=C=O.[C-]#[O+]  12.9 ± 0.8  -74.4 ± 0.8